[R]NC(=S)NC=C ([1,3] hydrogen shift): calculated barriers for 5 substituents R (gas phase, electronic energies; closed-shell steps only; lowest routes found; ±0.6 kcal/mol)

R = formyl: C=CNC(=S)NC=O → C=C/N=C(\[S-])[NH2+]C=O

| R | barrier (kcal/mol) | reaction energy (kcal/mol) |
|---|---|---|
| cyclopropyl | 44.3 | +24.6 |
| tert-butyl | 41.7 | +20.6 |
| H | 45.4 | +27.2 |
| phenyl | 47.7 | +28.3 |
| formyl | 64.8 | +45.6 |